Calculated reactions, lowest barriers found (electronic energies, gas phase; reactants and products apart)

Reactions of Cc1csnc1F.NC1=CPCC1
* C[C@@H]1C(F)=NS[C@H]1[C@@]1(N)C=PCC1, activation energy 1.58 ± 0.04 eV, ΔE -0.02 ± 0.04 eV
* C[C@@]1([C@@H]2PCCC2=N)CSN=C1F, activation energy 2.07 ± 0.04 eV, ΔE -0.07 ± 0.04 eV
* CC1=CSN([C@@H]2PCCC2=N)[C@@H]1F, activation energy 2.67 ± 0.04 eV, ΔE 0.54 ± 0.04 eV

* * *

Reactions of CNCC/C(N)=N\O
* CNCCC(=N)NO, activation energy 2.24 ± 0.02 eV, ΔE 0.27 ± 0.02 eV
* C/C(N)=N\O.C=NC, activation energy 4.45 ± 0.02 eV, ΔE 0.88 ± 0.02 eV
* CCNC.N=C=NO, activation energy 4.75 ± 0.02 eV, ΔE 1.68 ± 0.02 eV

* * *

Reactions of CC(Cl)C#CC(C)(C)O
* CC=C=C(Cl)C(C)(C)O, activation energy 2.09 ± 0.03 eV, ΔE -0.09 ± 0.03 eV
* C=CC#CC(C)(C)O.Cl, activation energy 2.35 ± 0.03 eV, ΔE 0.70 ± 0.03 eV
* CC(C)=C=C(O)C(C)Cl, activation energy 2.86 ± 0.03 eV, ΔE -0.15 ± 0.03 eV
* CC1C(Cl)=C1C(C)(C)O, activation energy 2.89 ± 0.09 eV, ΔE 0.78 ± 0.03 eV
* CC(C)=C=C=C(C)Cl.O, activation energy 2.96 ± 0.03 eV, ΔE 0.73 ± 0.03 eV
* C#CC(C)Cl.CC(C)=O, activation energy 3.34 ± 0.03 eV, ΔE 0.53 ± 0.03 eV
* C.CC(=O)C#CC(C)Cl, activation energy 3.93 ± 0.03 eV, ΔE 0.41 ± 0.03 eV

* * *

Reactions of C1=NN[SiH2]/C1=C1/CO1
* C=C([O-])C1=CN=[NH+][SiH2]1, activation energy 1.20 ± 0.09 eV, ΔE 0.39 ± 0.09 eV